Lowest calculated barriers found (gas phase, electronic energies; products apart; machine-learned potential, ±0.4 kcal/mol)

From C/C=N/C=N
* CC1N=CN1, reaction energy 12.8 kcal/mol, barrier 35.2 kcal/mol
* C=CNC=N, reaction energy -1.5 kcal/mol, barrier 69.2 kcal/mol
* CC=N.[C-]#[NH+], reaction energy 25.9 kcal/mol, barrier 75.8 kcal/mol